Addition, calculated reaction energy (electronic energies, gas phase; relative to separate molecules; closed-shell steps only; from a machine-learned potential, ±4 kJ/mol)

(reaction energy; kJ/mol)
CNN1CC=N1.N=CC(=S)Cl>>CNN1CCN1SC(Cl)=C=N  15
CC1=CNSC1.CCC1=CCC1>>CC[C@@H]1CC[C@H]1[C@@]1(C)C=NSC1  -161
CC(N)C1=NN1.O=C=CC1OO1>>CC(N)C1=NN1/C(O)=C/C1OO1  -86
CCC(=S)CS.S=C1C=NPC1>>C/C=C(\CS)SN1CC(=S)CP1  -22
CC1C=CC1=S.NC(F)C(O)O>>C[C@@H]1C(=S)C[C@@H]1O[C@H](O)[C@H](N)F  -68
NCC1=CCS1.NOC(N)=C=S>>NO/C(N)=C(\[S-])[NH2+]CC1=CCS1  -90